Lowest calculated barriers found (gas phase, no zero-point energy; reactants and products apart; closed-shell steps only; machine-learned potential)

C=C(CO)C(=O)CCO

| product | barrier (kJ/mol) | reaction energy (kJ/mol) | kind |
|---|---|---|---|
| C=C(O)C(=C)CO.C=O | 183 ± 2 | 137 ± 2 | loss of formaldehyde |
| O=C1CCOCC1CO | 241 ± 2 | -37 ± 2 |  |
| C=C1COC1(O)CCO | 246 ± 2 | 75 ± 2 |  |
| C=C(CO)/C(O)=C/CO | 311 ± 2 | 63 ± 2 | [1,3] hydrogen shift |
| CC1(C(=O)CCO)CO1 | 313 ± 2 | 42 ± 2 |  |
| OCC1=C(O)CCOC1 | 346 ± 2 | 3 ± 2 |  |
| C=C(CO)C(C)=O.C=O | 393 ± 2 | 84 ± 2 | loss of formaldehyde |
| C=CC(=O)CCO.C=O | 415 ± 2 | 91 ± 2 | loss of formaldehyde |

C1CONSC1

| product | barrier (kJ/mol) | reaction energy (kJ/mol) | kind |
|---|---|---|---|
| N=[S+]CCC[O-] | 163 ± 9 | 146 ± 9 | ring opening |
| [S-][NH+]1CCCO1 | 258 ± 9 | 56 ± 2 | [1,2] shift of a group |
| NOCCC=S | 284 ± 2 | 37 ± 2 |  |
| C=CCSNO | 331 ± 2 | 45 ± 2 |  |

N=C1SOC1O.N=CC=O

| product | barrier (kJ/mol) | reaction energy (kJ/mol) | kind |
|---|---|---|---|
| N=C(C=O)SO.N=CC=O | 61 ± 3 | -46 ± 3 |  |
| NC(C=O)N[C-]1[S+]2OC12O | 145 ± 3 | -31 ± 3 |  |

CCC(O)C(=C=NO)CO

| product | barrier (kJ/mol) | reaction energy (kJ/mol) | kind |
|---|---|---|---|
| C=O.CCC(O)C#CNO | 212 ± 3 | 157 ± 3 | loss of formaldehyde |
| CC[C@H](O)[C@@H](C#[N+][O-])CO | 261 ± 3 | -31 ± 3 | [1,4] hydrogen shift |
| CC[C@H](O)[C@]1(/C=N/O)CO1 | 267 ± 3 | -19 ± 3 |  |
| CCC(O)/C(=C\N=O)CO | 268 ± 3 | -10 ± 3 | [1,3] hydrogen shift |
| CCC=O.OCC=C=NO | 328 ± 3 | 65 ± 3 |  |
| CC[C@H]1O/C(=N\O)[C@H]1CO | 336 ± 3 | -57 ± 3 |  |

C=CC(C(=O)[SiH3])/C(C)=C/NC

| product | barrier (kJ/mol) | reaction energy (kJ/mol) | kind |
|---|---|---|---|
| C=C[C@H]1C(=[SiH2])O[C@H](NC)[C@H]1C | 227 ± 3 | 57 ± 3 |  |
| C=C[C@@]1(C(=O)[SiH3])[C@@H](C)[C@H]1NC | 242 ± 3 | 30 ± 3 |  |
| C=C[C@H]1C(=C)[C@@H](NC)O[C@@H]1[SiH3] | 285 ± 3 | -3 ± 3 |  |
| C=CC(=C(\O)[SiH3])/C(C)=C/NC | 287 ± 3 | -6 ± 3 | [1,3] hydrogen shift |
| C=C1[C@H](C(=O)[SiH3])CC[C@H]1NC | 293 ± 9 | -53 ± 3 |  |

CCC/N=C/ON=C=S

| product | barrier (kJ/mol) | reaction energy (kJ/mol) | kind |
|---|---|---|---|
| CCC/N=C/OSC#N | 133 ± 9 | -118 ± 3 | [1,3] shift of a group |
| CCC/N=C(/O)N=C=S | 247 ± 3 | -251 ± 3 |  |

C[C@H](NN)[C@H](CN)SCS

| product | barrier (kJ/mol) | reaction energy (kJ/mol) | kind |
|---|---|---|---|
| C=S.C[C@H](NN)[C@@H](S)CN | 175 ± 3 | 104 ± 3 |  |
| C[C@H](NN)[C@@H](S)CNCS | 313 ± 3 | 18 ± 3 |  |
| CC(=N)C(CN)SCS.N | 378 ± 3 | -68 ± 3 | loss of ammonia |
| C=N.CC(CSCS)NN | 437 ± 3 | 91 ± 3 |  |

C[C@H](N)[C@@H]1CCC=C1F

| product | barrier (kJ/mol) | reaction energy (kJ/mol) | kind |
|---|---|---|---|
| CC=N.FC1=CCCC1 | 217 ± 3 | 81 ± 3 |  |
| CC([NH3+])C1=C(F)[CH-]CC1 | 266 ± 3 | 247 ± 3 | [1,3] hydrogen shift |
| C[C@H](N)[C@@]12CC[C@@H]1[C@@H]2F | 360 ± 9 | 119 ± 3 |  |
| C.N=CC1CCC=C1F | 363 ± 9 | 73 ± 3 | loss of methane |
| C[C@@H]1N[C@H]2CC[C@@H]1[C@@H]2F | 476 ± 3 | -27 ± 3 |  |

C=C1C=CCNC1

| product | barrier (kJ/mol) | reaction energy (kJ/mol) | kind |
|---|---|---|---|
| CC1=CC=CNC1 | 303 ± 2 | -26 ± 2 | [1,5] hydrogen shift |
| C1=C[C@H]2C[C@H]2CN1 | 331 ± 9 | 21 ± 2 |  |
| C=C(C)/C=C\C=N | 335 ± 2 | 32 ± 2 |  |
| CC12C=CCN1C2 | 346 ± 2 | 53 ± 2 |  |
| C=CCC(=C)C=N | 370 ± 2 | 47 ± 2 |  |

C=C=C(Cl)OC(C)CC

| product | barrier (kJ/mol) | reaction energy (kJ/mol) | kind |
|---|---|---|---|
| C/C=C/C.C=CC(=O)Cl | 149 ± 3 | -79 ± 3 |  |
| C/C=C\C.C=CC(=O)Cl | 152 ± 3 | -74 ± 3 |  |
| C=CC(=O)Cl.C=CCC | 152 ± 3 | -68 ± 3 |  |
| C=C(C(=O)Cl)C(C)CC | 250 ± 3 | -181 ± 3 | [1,3] shift of a group |
| C=C(C)C(=O)Cl.C=CC | 381 ± 3 | -85 ± 3 | loss of propene |

NC1N=C=C(O)CS1

| product | barrier (kJ/mol) | reaction energy (kJ/mol) | kind |
|---|---|---|---|
| C=C(O)C#N.NC=S | 34 ± 2 | -123 ± 2 | retro-[4+2] cycloaddition |
| NC1N=CC(=O)CS1 | 128 ± 2 | -181 ± 2 | [1,3] hydrogen shift |
| NC1=N[C]C(O)CS1 | 162 ± 2 | 6 ± 2 | [1,4] hydrogen shift |

C=C(C#N)CS.N#COCC=S

| product | barrier (kJ/mol) | reaction energy (kJ/mol) | kind |
|---|---|---|---|
| C=C(C#N)CSC1CS1.N=C=O | 96 ± 4 | -153 ± 4 |  |